Lowest calculated barriers found (gas phase, electronic energies; reactants and products apart; closed-shell steps only)

Reactions of O=C=CCCF
→ O=C(F)C1CC1: energy change -15.9 ± 0.4 kcal/mol, activation energy 56.6 ± 0.4 kcal/mol
→ O=C[C@H]1C[C@H]1F: energy change 8.1 ± 0.4 kcal/mol, activation energy 63.4 ± 0.5 kcal/mol
→ C=CC=C=O.F: energy change 9.2 ± 0.4 kcal/mol, activation energy 63.8 ± 0.4 kcal/mol
→ O=C[C@H]1C[C@@H]1F: energy change 6.5 ± 0.4 kcal/mol, activation energy 67.2 ± 2.0 kcal/mol
→ O=C/C=C/CF: energy change -0.5 ± 0.4 kcal/mol, activation energy 72.2 ± 0.4 kcal/mol
→ C#CO.C=CF: energy change 56.3 ± 0.4 kcal/mol, activation energy 79.6 ± 0.4 kcal/mol
→ CC(F)C=C=O: energy change -4.1 ± 0.4 kcal/mol, activation energy 81.6 ± 0.5 kcal/mol
→ C=CC(=O)CF: energy change -1.8 ± 0.4 kcal/mol, activation energy 87.2 ± 0.4 kcal/mol
→ OC1=CCC1F: energy change 12.0 ± 0.4 kcal/mol, activation energy 90.5 ± 0.4 kcal/mol
→ OC#CCCF: energy change 29.5 ± 0.4 kcal/mol, activation energy 91.1 ± 0.4 kcal/mol

Reactions of COC(=O)C(C)=C=O.c1ccoc1
→ COC1=C(C)C(=O)[C@H]2OC=C[C@H]2O1: energy change 1.6 ± 0.5 kcal/mol, activation energy 29.6 ± 0.7 kcal/mol
→ COC1=C(C)C(=O)[C@H]2OC=C[C@@H]2O1: energy change 9.8 ± 0.5 kcal/mol, activation energy 39.2 ± 0.6 kcal/mol
→ C=C(C(=O)OC)C(=O)C1C=COC1: energy change -3.5 ± 0.5 kcal/mol, activation energy 45.9 ± 0.6 kcal/mol
→ CO/C(Oc1ccoc1)=C(\C)C=O: energy change 15.8 ± 0.5 kcal/mol, activation energy 72.7 ± 0.5 kcal/mol